Easiest reactions found, calculated (gas phase, electronic energies; reactants and products apart; closed-shell steps only; from a machine-learned potential)

Reactions of C#CN(O)C=C.CNC1CC1=N

| product | barrier (kcal/mol) | reaction energy (kcal/mol) | kind |
|---|---|---|---|
| C=CN=C=CN[C@]1(O)C[C@@H]1NC | 20.7 ± 0.8 | -79.2 ± 0.8 |  |

Reactions of CC1=CC(N)C1=C=O

| product | barrier (kcal/mol) | reaction energy (kcal/mol) | kind |
|---|---|---|---|
| CC(=C=C=O)/C=C/N | 17.2 ± 0.6 | -6.6 ± 0.6 | ring opening |
| C/C(C#CO)=C/C=N | 37.8 ± 0.6 | 13.2 ± 0.6 |  |
| CC1=CC=C1C(N)=O | 53.8 ± 0.6 | 8.8 ± 0.6 | [1,3] shift of a group |
| CC1=CC(N)=C1C=O | 65.4 ± 0.6 | 11.8 ± 0.6 | [1,3] hydrogen shift |

Reactions of CC/C=C(\S)Br.CCC1CN1O

| product | barrier (kcal/mol) | reaction energy (kcal/mol) | kind |
|---|---|---|---|
| CC[C@H]1CN1O[C@@H](CC)[C@H](S)Br | 51.7 ± 0.8 | -18.5 ± 0.8 | addition |
| CCC[C@](S)(Br)ON1C[C@H]1CC | 52.2 ± 0.8 | -19.8 ± 0.8 | addition |

Reactions of CCC(=O)C(F)OC#N

| product | barrier (kcal/mol) | reaction energy (kcal/mol) | kind |
|---|---|---|---|
| CCc1oc(=N)oc1F | 77.3 ± 0.6 | -5.1 ± 0.6 |  |
| CCC(=O)C=O.N#CF | 77.5 ± 0.7 | 20.1 ± 0.6 |  |
| C#N.CCC(=O)C(=O)F | 78.6 ± 2.1 | -10.5 ± 0.6 | loss of hydrogen cyanide |
| C[C@H]1C(=N)O[C@@H](F)C1=O | 81.0 ± 0.7 | -23.0 ± 0.6 |  |

Reactions of CC(N)NCN.[O-]C1=CC[NH+]=C1

| product | barrier (kcal/mol) | reaction energy (kcal/mol) | kind |
|---|---|---|---|
| C[C@H](N)N(CN)[C@H]1CNC=C1O | 12.2 ± 0.8 | -25.8 ± 0.8 | addition |

Reactions of CC/C(NC)=C(/O)Cl

| product | barrier (kcal/mol) | reaction energy (kcal/mol) | kind |
|---|---|---|---|
| CCC(=C=O)NC.Cl | 51.5 ± 0.6 | 18.1 ± 0.6 | loss of hydrogen chloride |
| CCC(Cl)(C=O)NC | 57.0 ± 0.6 | -8.3 ± 0.6 |  |
| C.CCC(=N)C(=O)Cl | 67.1 ± 2.1 | -8.1 ± 0.6 | loss of methane |

Reactions of NN1SCCCC1([SiH3])Br

| product | barrier (kcal/mol) | reaction energy (kcal/mol) | kind |
|---|---|---|---|
| Br.NN1SCCC=C1[SiH3] | 25.2 ± 0.6 | 21.5 ± 0.7 | loss of hydrogen bromide |
| NN1[SiH2]C(Br)CCCS1 | 84.6 ± 0.7 | -18.6 ± 0.6 |  |

Reactions of CNC/C(ON)=C(\Br)NO

| product | barrier (kcal/mol) | reaction energy (kcal/mol) | kind |
|---|---|---|---|
| CNCC(=O)/C(Br)=N/O.N | 19.6 ± 0.7 | -50.7 ± 0.7 | loss of ammonia |
| Br.CNCC(=C=NO)ON | 44.5 ± 0.8 | 23.3 ± 0.7 | loss of hydrogen bromide |

Reactions of C=C(Cl)C1(O)OCCC1=O

| product | barrier (kcal/mol) | reaction energy (kcal/mol) | kind |
|---|---|---|---|
| C=C(Cl)C(=O)C(=O)CCO | 42.9 ± 0.7 | 4.5 ± 0.7 |  |
| C/C(Cl)=C(/O)OCC=C=O | 66.5 ± 0.7 | 16.8 ± 0.7 |  |
| C[C@]1(Cl)O[C@]12OCCC2=O | 67.2 ± 0.7 | 9.4 ± 0.7 |  |
| C=CCl.O=C1CCOC1=O | 74.5 ± 0.7 | 7.7 ± 0.7 |  |
| C=C(Cl)C1(O)OCC=C1O | 79.5 ± 0.7 | 7.8 ± 0.7 | [1,3] hydrogen shift |

Reactions of O=C1NCC1=C(Cl)Cl

| product | barrier (kcal/mol) | reaction energy (kcal/mol) | kind |
|---|---|---|---|
| C=N.O=C=C=C(Cl)Cl | 60.6 ± 0.6 | 48.9 ± 0.6 | retro-[2+2] cycloaddition |
| OC1=NCC1=C(Cl)Cl | 64.0 ± 0.6 | 14.4 ± 0.6 | [1,3] hydrogen shift |
| C=C=C(Cl)Cl.N=C=O | 65.1 ± 0.6 | 21.6 ± 0.6 | retro-[2+2] cycloaddition |
| O=C1NCC(Cl)=C1Cl | 85.8 ± 0.6 | -26.6 ± 0.6 |  |
| O=C=NCC=C(Cl)Cl | 92.1 ± 0.6 | -9.2 ± 0.6 |  |
| O=C1NC=C1C(Cl)Cl | 100.0 ± 0.6 | 12.8 ± 0.6 | [1,3] hydrogen shift |

Reactions of C=NC(C)(O)N=C=O

| product | barrier (kcal/mol) | reaction energy (kcal/mol) | kind |
|---|---|---|---|
| C=NC(=O)/N=C(\C)O | 29.0 ± 0.6 | -1.2 ± 0.6 | [1,3] shift of a group |
| C/C(O)=N/COC#N | 34.5 ± 0.6 | 17.0 ± 0.6 | [3,3] sigmatropic shift |
| C=N/C(C)=N/C(=O)O | 40.8 ± 0.6 | -3.7 ± 0.6 | [1,3] shift of a group |
| C=NC(C)=O.N=C=O | 43.1 ± 0.6 | 5.0 ± 0.6 | loss of isocyanic acid |
| C#N.C/C(O)=N/C=O | 49.8 ± 0.6 | 4.7 ± 0.6 | loss of hydrogen cyanide |

Reactions of C#C/C=N\C(=C)F

| product | barrier (kcal/mol) | reaction energy (kcal/mol) | kind |
|---|---|---|---|
| FC1=NC=C=CC1 | 33.7 ± 0.6 | 4.6 ± 0.5 | ring closure (ring of 6) |
| C#CC1CC(F)=N1 | 38.9 ± 0.5 | 0.1 ± 0.5 | ring closure (ring of 4) |
| FC12C=C=CN1C2 | 62.0 ± 2.1 | 49.3 ± 2.1 |  |
| C=C=NC=C=CF | 65.2 ± 0.6 | 13.0 ± 0.5 | [1,5] shift of a group |
| C#C/C=N\C#C.F | 70.5 ± 0.5 | 31.2 ± 0.6 | loss of hydrogen fluoride |